Loss of hydrogen fluoride, calculated (electronic energies, gas phase; products apart; closed-shell steps only; machine-learned potential)

(barrier, reaction energy; eV)
- COC(CO)(OC)C(F)F → COC1(OC)[C@H](F)[C@@H]1O.F: 4.41 ± 0.03, 1.44 ± 0.03
- COC(F)(CCCl)OC → COC(=CCCl)OC.F: 1.95 ± 0.03, 1.13 ± 0.03
- COC(F)(CCF)OC → C=CC(F)(OC)OC.F: 2.94 ± 0.03, 0.65 ± 0.03
- COC(CC(F)F)(OC)c1cccs1 → COC(/C=C/F)(OC)c1cccs1.F: 3.01 ± 0.04, 1.05 ± 0.04
- C=C1CNO[C@@]1(C)[C@H](C)F → C=CC1(C)ONCC1=C.F: 2.53 ± 0.03, 0.77 ± 0.03
- COC(CF)(CCCO)OC → COC1(CCCO)CCO1.F: 4.07 ± 0.03, 0.35 ± 0.03
- CC#C/C(=C/CF)C(C)C → C=C=C(C#CC)C(C)C.F: 3.24 ± 0.03, 0.97 ± 0.03
- COC(CCF)OC → C=CC(OC)OC.F: 2.75 ± 0.02, 0.59 ± 0.02
- CC/N=C(/CC)C(F)CF → C/C=N/C(=C\CF)CC.F: 3.78 ± 0.09, 0.23 ± 0.03
- O=C/C(F)=C(/Cl)Br → F.O=C=C=C(Cl)Br: 4.11 ± 0.02, 0.77 ± 0.02
- CC[C@@H](F)[C@H](N)S → C/C=C/C(N)S.F: 2.63 ± 0.02, 0.68 ± 0.02
- COC(CC(F)(F)F)(OC)C(=O)O → COC(C=C(F)F)(OC)C(=O)O.F: 3.29 ± 0.04, 1.33 ± 0.04
- CC1OCC=C(F)C1=O → CC1OCC#CC1=O.F: 3.93 ± 0.03, 2.61 ± 0.03
- COC(CF)OC → C=C(OC)OC.F: 3.12 ± 0.02, 0.35 ± 0.02
- C[C@@H]1C(=N)[C@](C)(F)C1=C=S → C=C1C(=N)C(C)C1=C=S.F: 2.38 ± 0.03, 0.52 ± 0.03
- C#CCC(CC(F)F)(OC)OC → C#CCC(/C=C/F)(OC)OC.F: 2.87 ± 0.04, 0.91 ± 0.04
- CC(F)/C(=C\O)CN → C=C/C(=C\O)CN.F: 2.58 ± 0.02, 0.66 ± 0.02
- NCCCCC(F)Br → F.NCCC/C=C\Br: 2.92 ± 0.02, 0.61 ± 0.02
- COC(CO)(CC(F)(F)F)OC → COC(C=C(F)F)(CO)OC.F: 3.21 ± 0.04, 1.57 ± 0.04
- COC(CC(F)(F)F)(OC)P(C)C → COC(C=C(F)F)(OC)P(C)C.F: 3.18 ± 0.04, 1.29 ± 0.04
- FN1CC[C@@H]1S[C@@]1(CCl)CO1 → ClC[C@]1(S[C@H]2CC=N2)CO1.F: 2.17 ± 0.03, -1.28 ± 0.03
- CC1=C(F)ONC1(C)F → Cc1noc(F)c1C.F: 1.09 ± 0.03, -0.55 ± 0.03